[R]C=CCOC=C: calculated barriers against R (electronic energies, gas phase; closed-shell steps only; lowest routes found; from a machine-learned potential, ±0.6 kcal/mol)

R = methylthio: C=COC/C=C/SC → CSC1C=COCC1

R,barrier relative to R = H / kcal/mol,reaction energy / kcal/mol
fluoromethyl,-1.9,-25.9
methylthio,-1.7,-23.3
dihydroxyboryl,-1.4,-19.6
2-thienyl,-1.1,-19.6
acetamido,-0.6,-21.2
chloromethyl,-0.2,-23.6
trifluoromethoxy,-0.1,-25.6
H,0.0,-22.8
aminomethyl,0.5,-22.5
allyl,0.6,-22.4
dimethylphosphino,0.6,-21.7
(R = H: 70.0 kcal/mol)